Calculated start, saddle point and product (electronic energies, gas phase; machine-learned potential, ±0.7 kcal/mol)

CC/N=C(\C(C)=O)C(C)Br → Br.C=C/C(=N/CC)C(C)=O (loss of hydrogen bromide)

22
reactant, positions in Å
C -0.46 -1.23 -2.69
C 0.63 -0.57 -1.85
N 0.05 0.54 -1.11
C 0.04 0.53 0.16
C 0.62 -0.58 1.02
C -0.17 -1.85 1.16
O 1.69 -0.41 1.57
C -0.52 1.74 0.86
C 0.47 2.48 1.74
Br -2.06 1.17 1.94
H -0.03 -2.03 -3.30
H -0.92 -0.50 -3.34
H -1.23 -1.66 -2.06
H 1.39 -0.15 -2.50
H 1.12 -1.31 -1.21
H -1.04 -1.64 1.79
H -0.55 -2.18 0.19
H 0.44 -2.62 1.62
H -0.95 2.38 0.09
H 1.31 2.80 1.13
H 0.85 1.84 2.53
H -0.01 3.35 2.18

22
transition state, 52.0 kcal/mol above the reactant
C -0.83 -1.13 -2.70
C 0.39 -0.50 -2.03
N -0.04 0.61 -1.20
C 0.22 0.61 0.05
C 0.96 -0.47 0.82
C 0.25 -1.77 1.06
O 2.07 -0.23 1.24
C -0.10 1.87 0.72
C 0.48 2.34 1.91
Br -2.07 0.67 2.48
H -0.51 -1.91 -3.39
H -1.38 -0.37 -3.26
H -1.50 -1.56 -1.97
H 1.04 -0.07 -2.79
H 0.97 -1.25 -1.49
H -0.49 -1.60 1.84
H -0.30 -2.09 0.17
H 0.97 -2.53 1.37
H -0.85 2.45 0.20
H 1.40 1.86 2.24
H -0.41 1.80 2.53
H 0.37 3.39 2.11

22
product, 17.4 kcal/mol relative to the reactant
C -0.85 -1.21 -2.55
C 0.41 -0.48 -2.12
N 0.05 0.69 -1.32
C 0.44 0.77 -0.11
C 1.27 -0.29 0.60
C 0.53 -1.48 1.13
O 2.47 -0.15 0.72
C 0.08 1.96 0.66
C 0.51 2.22 1.90
Br -2.83 0.33 2.66
H -0.61 -2.03 -3.22
H -1.52 -0.52 -3.08
H -1.39 -1.60 -1.69
H 0.93 -0.10 -3.00
H 1.10 -1.16 -1.61
H -0.24 -1.15 1.83
H 0.01 -1.99 0.32
H 1.22 -2.16 1.62
H -0.56 2.65 0.13
H 1.17 1.55 2.43
H -1.74 1.13 2.20
H 0.21 3.12 2.41

Bond lengths, start to saddle to product (Å; atoms in order): C8–Br10 1.97, 2.90, 3.89; C9–H21 1.09, 1.21, 2.52; Br10–H21 3.04, 2.01, 1.42